Reactions found by calculation (electronic energies, gas phase; products apart; machine-learned potential)

reactant: C/C(S)=C\C1=C([O:2][CH3:1])[NH:3]1
product: C/C(S)=C\C1=[N:3]C1=[O:2].[CH4:1]
bonds: broken C1–O2, N3–H4; formed C1–H4
barrier: 1.74 ± 0.09 eV
reaction energy: -1.68 ± 0.03 eV

reactant: CO[C:1]1=C(/C=[C:2](\C)S)N1
product: CO[C@:1]12NC1=C[C@:2]2(C)S
bonds: formed C1–C2
barrier: 2.89 ± 0.03 eV
reaction energy: 1.78 ± 0.03 eV